Lowest calculated barriers found (electronic energies, gas phase; reactants and products apart; closed-shell steps only; machine-learned potential)

# CP(C)/C=C(/N)N=N
1. CP(C)/C=C(/[NH-])N=[NH2+]; activation energy 31.0 ± 2.1 kcal/mol   ΔE 28.9 ± 2.1 kcal/mol  ([1,4] hydrogen shift)
2. CC1C(N)=NNP1C; activation energy 64.8 ± 0.7 kcal/mol   ΔE -28.9 ± 0.6 kcal/mol
3. CP(C)CC(=N)N=N; activation energy 68.2 ± 0.6 kcal/mol   ΔE 1.1 ± 0.6 kcal/mol  ([1,3] hydrogen shift)

* * *

# CC(C)(C)OCF
1. C=C(C)C.OCF; activation energy 61.9 ± 0.5 kcal/mol   ΔE 20.3 ± 0.5 kcal/mol
2. C=O.CC(C)(C)F; activation energy 73.0 ± 0.5 kcal/mol   ΔE 13.0 ± 0.5 kcal/mol  (loss of formaldehyde)
3. CC(C)C.O=CF; activation energy 87.3 ± 2.1 kcal/mol   ΔE -0.5 ± 0.5 kcal/mol

* * *

# N=C1CP1
1. C=C1NP1; activation energy 38.4 ± 2.0 kcal/mol   ΔE 3.5 ± 0.3 kcal/mol  ([1,3] shift of a group)
2. C=P.[C-]#[NH+]; activation energy 39.4 ± 0.3 kcal/mol   ΔE 18.9 ± 0.3 kcal/mol  (retro-[2+1] cycloaddition)
3. CP=C=N; activation energy 40.4 ± 0.3 kcal/mol   ΔE -11.8 ± 0.3 kcal/mol
4. P=C1CN1; activation energy 50.6 ± 2.0 kcal/mol   ΔE 14.2 ± 0.3 kcal/mol  ([1,3] shift of a group)
5. N=C=CP; activation energy 51.6 ± 2.0 kcal/mol   ΔE -3.0 ± 0.3 kcal/mol
6. NC1=PC1; activation energy 61.5 ± 0.3 kcal/mol   ΔE -5.8 ± 0.3 kcal/mol
7. CC1=NP1; activation energy 70.4 ± 2.0 kcal/mol   ΔE -8.8 ± 0.3 kcal/mol

* * *

# C=CNOCC.CC1=C(CN)N1
1. CCON[C@@H](C)[C@@]1(C)N=C1CN; activation energy 12.4 ± 0.8 kcal/mol   ΔE -58.6 ± 0.8 kcal/mol  (addition)